Isomers, calculated energies in kcal/mol (gas phase, electronic energies; best shapes found; from a machine-learned potential)

isomer,energy
C/C(=C\ON)SNC=O,0.0
CC(=S)C(ON)OC=N,6.4 ± 0.6
C=C1SNCOC1ON,12.3 ± 0.6
C=NSC(=C)C(O)ON,21.8 ± 0.6
CC1=[S+]NCOC1O[NH-],56.1 ± 2.1

isomer,energy
CC#CSC(=O)SC,0.0
CC#CSC(=S)OC,15.3 ± 0.6
CC1[C]SC(=O)SC1,17.9 ± 0.6